Calculated reactions and barriers (gas phase, no zero-point energy; products apart; from a machine-learned potential, ±0.6 kcal/mol)

reactant: OCC[CH:1]([F:2])[O:3][CH2:4][OH:5]
product: OCC[CH:1]=[O:3].[CH2:4]=[O:5].[FH:2]
bonds: broken C1-F2, O3-C4, O5-H6; formed F2-H6
reaction energy: 26.3 kcal/mol
barrier: 35.0 kcal/mol

reactant: OCCC(F)[O:1][CH2:2][OH:3]
product: OCCC(F)[OH:1].[CH2:2]=[O:3]
bonds: broken O1-C2, O3-H4; formed O1-H4
reaction energy: 15.7 kcal/mol
barrier: 52.3 kcal/mol

reactant: OCOC(F)[CH2:3][CH2:2][OH:1]
product: OCOC(F)[CH:3]=[CH2:2].[OH2:1]
bonds: broken O1-C2, C3-H4; formed O1-H4
reaction energy: 14.9 kcal/mol
barrier: 72.5 kcal/mol

reactant: OC[CH2:1][CH:2](F)[O:3]CO
product: OC/[CH:1]=[CH:2]/F.OC[OH:3]
bonds: broken C1-H4, C2-O3; formed O3-H4
reaction energy: 26.0 kcal/mol
barrier: 80.0 kcal/mol

reactant: OCOC(F)[CH2:3][CH2:2][OH:1]
product: OCOC(F)[CH3:3].[O:1]=[CH2:2]
bonds: broken O1-H4, C2-C3; formed C3-H4
reaction energy: 17.9 kcal/mol
barrier: 97.1 kcal/mol